Easiest reactions found, calculated (gas phase, no zero-point energy; machine-learned potential)

reaction, barrier, reaction energy (kcal/mol)
CCC1=CCC(C)=C1F>>CCC1=C(F)C(C)=CC1,32 ± 1,0 ± 1
CCC1=CCC(C)=C1F>>CCC1=C(F)C(C)C=C1,34 ± 1,4 ± 1
CCC1=CCC(C)=C1F>>CC1=C(F)C2(CC1)CC2,80 ± 2,12 ± 1
C=NC(=C=S)/C=C/CC>>CC/C=C/C1=NCC1=S,26 ± 1,-6 ± 1
C=NC(=C=S)/C=C/CC>>C=NC1=CC(CC)C1=S,28 ± 1,-3 ± 1
C=NC(=C=S)/C=C/CC>>C=NC1=C(S)C1/C=C\C,51 ± 1,30 ± 1
C=NC(=C=S)/C=C/CC>>CCC1C=C(C#[S+])[N-]C1,55 ± 2,27 ± 2
C=NC(=C=S)/C=C/CC>>CCC=C=C(C#[S+])[N-]C,68 ± 1,49 ± 1
C=NC(=C=S)/C=C/CC>>C=N/C(C=S)=C/C1CC1,68 ± 1,4 ± 1
N[C@]1(F)C2=C[C@@H]21>>NC1=C(F)C=C1,31 ± 1,-11 ± 1
N[C@]1(F)C2=C[C@@H]21>>NC1=C2[C@@H]1[C@@H]2F,38 ± 1,-7 ± 1